Loss of hydrogen cyanide: 4 computed examples (gas phase, electronic energies; products apart; closed-shell steps only; ±0.03 eV)

(barrier, reaction energy; eV)
C=NC1N=C=C(C)O1 | C#N.Cc1cnco1 | 1.46 | -3.13
C=C(NC)C(C)(O)C=N | C#N.CN/C(C)=C(/C)O | 1.73 | 0.47
C=N[C@@](NC)([SiH2]C)[C@H](C)O | C#N.C[NH2+][C-]([SiH2]C)C(C)O | 2.57 | 2.09
C=N[Si](C)(C)CN | C#N.C[SiH](C)CN | 3.20 | 1.05